Lowest calculated barriers found (electronic energies, gas phase; closed-shell steps only; machine-learned potential, ±3 kJ/mol)

Start: C=NC(=O)CC(C)=O
* C=C(C)OCN=C=O, Ea = 110 kJ/mol   energy change 11 kJ/mol
* C=NC1(O)CC(=C)O1, Ea = 234 kJ/mol   energy change 113 kJ/mol
* CC1=CC(=O)NCO1, Ea = 239 kJ/mol   energy change -59 kJ/mol
* C=N/C(O)=C\C(C)=O, Ea = 240 kJ/mol   energy change 41 kJ/mol
* C=NC(=O)/C=C(\C)O, Ea = 246 kJ/mol   energy change 24 kJ/mol
* C=NC(=O)/C=C(/C)O, Ea = 254 kJ/mol   energy change -15 kJ/mol

Start: C=C/C=N/C(=O)COC(C)=O
* C=C/C=N/C1(O)COC(=C)O1, Ea = 240 kJ/mol   energy change 110 kJ/mol
* C=C/C=N/C(O)=C\OC(C)=O, Ea = 292 kJ/mol   energy change 72 kJ/mol
* C=CC/N=C1/OC1OC(C)=O, Ea = 294 kJ/mol   energy change 165 kJ/mol
* C=C=CNC(=O)COC(C)=O, Ea = 319 kJ/mol   energy change 40 kJ/mol
* C=C/C=N/C(=O)COC(=C)O, Ea = 325 kJ/mol   energy change 116 kJ/mol

Start: CC(C)(C)CC(=O)/N=C\CF
* CC(C)(C)C/C(O)=N/C=C\F, Ea = 159 kJ/mol   energy change 15 kJ/mol
* CC1(C)CC(=O)NC(CF)C1, Ea = 359 kJ/mol   energy change -119 kJ/mol